Calculated barriers (gas phase, electronic energies; relative to separate molecules; from a machine-learned potential, ±0.04 eV)

{"reactant": "CC#CC(=N)N.N=CCC(F)F", "reactions_ev": [{"product": "CC(=C=C([NH-])N)/[NH+]=C/CC(F)F", "barrier": 1.17, "type": "addition"}, {"product": "C#CC.N=C(N)/N=C/CC(F)F", "barrier": 2.9}]}

* * *

{"reactant": "CNC(C)SO.O=C1CC=C1F", "reactions_ev": [{"product": "CC(SO)N(C)C(=O)C/C=C/F", "barrier": 1.57}, {"product": "C[C@H](SO)N(C)[C@@H]1CC(=O)[C@H]1F", "barrier": 1.68, "type": "addition"}, {"product": "CN[C@H](C)SO[C@H]1CC(=O)[C@@H]1F", "barrier": 2.26, "type": "addition"}]}

* * *

{"reactant": "C=N[C@@]1(C)[C@@H](C)C[C@H]1C=O", "reactions_ev": [{"product": "C/C1=N\\CO/C=C\\CC1C", "barrier": 1.35, "type": "[3,3] sigmatropic shift"}]}

* * *

{"reactant": "CN1CBCC1.O=C1OC1(F)S", "reactions_ev": [{"product": "C[N+]12CC[BH-](C1)OC(F)(S)C2=O", "barrier": -0.03}]}